Isomers, calculated energies in eV (gas phase, no zero-point energy; best shapes found; ±0.03 eV)

isomer,energy
CC(=O)N1C=NNCC1,0.00
C=C(O)N(C=N)CC=N,0.74
C=CN/N=C\N=C(/C)O,1.01
C=C(O)N1C=NNCC1,1.11
C=N/N=C\N(C)C(=C)O,1.75
C=C(O)N1C=N[NH2+]C[CH-]1,3.65

isomer,energy
N/C=C1\COC(=S)O1,0.00
N/C=C(\C=O)OC=S,0.12
NC#CCOC(O)=S,0.99
N[C@H]1S[C@]23OC[C@]12O3,3.30

isomer,energy
FC(=S)C=C=S,0.00
C#CSC(F)=S,1.00
FC=C=[S+][C-]=S,2.57
F[C@]12S[C][C@H]1S2,3.40

isomer,energy
C=C(CF)CNC(=O)CC,0.00
CCC(=O)C/C(=C\N)CF,0.13
CCC1(O)CC(CF)=CN1,0.17
CCC(=O)CC(C=N)CF,0.26
C/C=C(\O)C/C(=C\N)CF,0.79